Computed reactions, easiest found (electronic energies, gas phase; relative to separate molecules; products apart, ions in contact)

{"reactant": "CCO[C@@H]1[C@@H](O)[C@]1(Br)ON", "reactions_kj_mol": [{"product": "Br.CCO/C=C(/C=O)ON", "reaction_energy": -17, "barrier": 102, "error": 3, "type": "loss of hydrogen bromide"}, {"product": "CCO[C@@H](C(=O)Br)[C@H](N)O", "reaction_energy": -312, "barrier": 130, "error": 9}, {"product": "CCO[C@H]1C(=O)[C@@H]1O.NBr", "reaction_energy": 43, "barrier": 244, "error": 3}]}

* * *

{"reactant": "CC([SiH3])(S)CCN(O)S", "reactions_kj_mol": [{"product": "CC([SiH3])(S)CCN=S.O", "reaction_energy": -36, "barrier": 167, "error": 9, "type": "loss of water"}, {"product": "CC1([SiH3])CCN(S)S1.O", "reaction_energy": -108, "barrier": 204, "error": 9, "type": "loss of water"}, {"product": "CC([SiH3])(S)CCN=O.S", "reaction_energy": 58, "barrier": 228, "error": 9, "type": "loss of hydrogen sulfide"}, {"product": "C/C([SiH3])=C\\CN(O)S.S", "reaction_energy": 84, "barrier": 290, "error": 3, "type": "loss of hydrogen sulfide"}]}

* * *

{"reactant": "C/C=C/[N+](=O)[O-]", "reactions_kj_mol": [{"product": "CC1C=[N+]([O-])O1", "reaction_energy": 83, "barrier": 203, "error": 2, "type": "ring closure (ring of 4)"}, {"product": "C/C=C/ON=O", "reaction_energy": 8, "barrier": 259, "error": 2, "type": "[1,2] shift of a group"}, {"product": "C#CC.O=NO", "reaction_energy": 124, "barrier": 261, "error": 2}, {"product": "CC=C=[N+]([O-])O", "reaction_energy": 166, "barrier": 267, "error": 2, "type": "[1,3] hydrogen shift"}, {"product": "C=C/C=[N+](/[O-])O", "reaction_energy": 45, "barrier": 315, "error": 2, "type": "[1,5] hydrogen shift"}]}

* * *

{"reactant": "C=C/C=C/N(C)C.F", "reactions_kj_mol": [{"product": "C/C=C\\C(F)N(C)C", "reaction_energy": -44, "barrier": 108, "error": 3, "type": "addition"}, {"product": "C=CCC(F)N(C)C", "reaction_energy": -44, "barrier": 111, "error": 2, "type": "addition"}, {"product": "C/C=C/C=[N+](C)C.[F-]", "reaction_energy": 87, "barrier": 137, "error": 3, "type": "hydrogen transfer between molecules"}, {"product": "C/C=C/C(F)N(C)C", "reaction_energy": -51, "barrier": 141, "error": 2, "type": "addition"}, {"product": "CC(F)/C=C/N(C)C", "reaction_energy": -51, "barrier": 150, "error": 2, "type": "addition"}, {"product": "CN(C)/C=C/CCF", "reaction_energy": -34, "barrier": 222, "error": 2, "type": "addition"}, {"product": "C=CC(F)CN(C)C", "reaction_energy": -10, "barrier": 240, "error": 2, "type": "addition"}, {"product": "CN(C)C/C=C\\CF", "reaction_energy": -3, "barrier": 262, "error": 3, "type": "addition"}, {"product": "CN(C)C/C=C/CF", "reaction_energy": -10, "barrier": 297, "error": 3, "type": "addition"}]}

* * *

{"reactant": "CNC(=S)N(C)CO", "reactions_kj_mol": [{"product": "C/N=C(/S)NC.C=O", "reaction_energy": 166, "barrier": 152, "error": 2, "type": "loss of formaldehyde"}, {"product": "C/N=C(\\[S-])[NH+](C)CO", "reaction_energy": 88, "barrier": 172, "error": 2, "type": "[1,3] hydrogen shift"}, {"product": "C=O.CNC(=S)NC", "reaction_energy": 85, "barrier": 195, "error": 2, "type": "loss of formaldehyde"}, {"product": "C/N=C(\\S)NC.C=O", "reaction_energy": 143, "barrier": 197, "error": 2, "type": "loss of formaldehyde"}, {"product": "C/N=C(\\NC)SCO", "reaction_energy": 77, "barrier": 276, "error": 2, "type": "[1,3] shift of a group"}, {"product": "C=NC.CNC(O)=S", "reaction_energy": 76, "barrier": 312, "error": 2}]}

* * *

{"reactant": "C=C/C=C/P(C)C.FB(F)F", "reactions_kj_mol": [{"product": "CP(C)/C=C/C(F)CB(F)F", "reaction_energy": 83, "barrier": 151, "error": 3}, {"product": "CP(C)C(F)/C=C\\CB(F)F", "reaction_energy": 98, "barrier": 163, "error": 4}, {"product": "C=C[C@@H](B(F)F)[C@H](F)P(C)C", "reaction_energy": 110, "barrier": 177, "error": 3}, {"product": "CP(C)/C=C/C(CF)B(F)F", "reaction_energy": 99, "barrier": 178, "error": 3}]}